Isomers by computed energy, kJ/mol (gas phase, electronic energies; best shapes found; from a machine-learned potential)

C=C(C)/C=C/CO < C=CC(O)C(=C)C < C=C(C)C1CCO1
0, 17 ± 1, 51 ± 1

CC(=S)NO/C(C)=N/ONS < C=C1ONC(C)SN1ONS < C=C(O/N=C\C)N(S)ONS
0, 110 ± 3, 114 ± 3

C/C=C1/OC(C)NN1C < C=CO/C(=C/C)N(C)N < [CH2-][N+]1=C(CC)OC(C)N1
0, 108 ± 3, 144 ± 3

C/C=C1\CSC1(C)O < C=C/C(CS)=C(\C)O < C=C(O)C1(CC)CS1 < C=C(O)/C(=C/C)CS < CC1CC(O)=C1CS
0, 4 ± 2, 7 ± 2, 13 ± 2, 38 ± 2

C/C=N/C1(F)CCN1 < C/C=N\C1(F)CCN1 < CCNC1(F)CC=N1 < CC[N+]1=NCC[C-]1F < CCN1N2CCC12F < CCNN1CC=C1F < CC/N=C1/CCN1F
0, 18 ± 2, 24 ± 2, 130 ± 2, 157 ± 2, 179 ± 2, 202 ± 2

CCN1CCCC1=S < CCN1CCC=C1S < C=CC/C(S)=N/CC < CC/N=C/CCC=S < CC[NH+]1CCC=C1[S-]
0, 103 ± 2, 117 ± 2, 134 ± 2, 138 ± 2

COC(C)(O)C(C)=O < COC(C)(O)CC=O < COC(CO)C(C)=O < CO[C@@]1(C)OC[C@@H]1O < CO[C@](C)(O)[C@H]1CO1
0, 27 ± 1, 48 ± 1, 107 ± 1, 123 ± 1

N#C/C=C\C(O)C=O < O=C/C=C\C=N/C=O < O=CN=C=C/C=C\O < O=CC=C=C/N=C\O < O[C@H]1OC=NC2=C[C@H]21
0, 37 ± 2, 89 ± 2, 92 ± 2, 197 ± 2

CC1=CC(=N)CCC1(C)Cl < CC1=C(C)CC(Cl)C(N)=C1 ≈ CC1=CC(N)=CCC1(C)Cl < CC1=C(Cl)CC(C)C(N)=C1 < C[C@]12C=C(N)CC[C@@]1(Cl)C2 < C=C/C(N)=C\C(C)=C(/C)Cl
0, 18 ± 3, 18 ± 3, 19 ± 3, 69 ± 3, 106 ± 3

Nc1ccc(/C=C/CO)cc1 < C=C(OC)c1ccc(N)cc1 < Nc1ccc(C2CCO2)cc1
0, 20 ± 3, 47 ± 3